C/N=C/OC(F)(F)F with 8 partners: lowest computed barriers found (gas phase, electronic energies; relative to separate molecules; products apart, ions in contact; closed-shell steps only; ±0.7 kcal/mol)

| partner | products | barrier (kcal/mol) | reaction energy (kcal/mol) |
|---|---|---|---|
| hydroxylamine | CNC([NH2+][O-])OC(F)(F)F | 18.1 | 1.9 |
| hydrogen fluoride | CNC(F)OC(F)(F)F | 39.7 | -12.7 |
| hydrogen cyanide | C=NC(C=N)OC(F)(F)F | 40.5 | -3.2 |
| trimethylamine | C/N=C/[O-].C[N+](C)(C)C(F)(F)F | 77.0 | 31.4 |
| formic acid | CNC(OC=O)OC(F)(F)F | 17.0 | -11.3 |
| 1-methoxybutadiene | CO[C@@H]1C=CCN(C)[C@H]1OC(F)(F)F | 29.3 | -24.2 |
| ethanol | CCOC(NC)OC(F)(F)F | 47.9 | -16.9 |
| hydrazine | C/N=C/NN.OC(F)(F)F | 23.3 | -14.4 |